Computed reactant, transition state and product (electronic energies, gas phase; ±2 kJ/mol)

S=CC1=C(CS)CC1 → C=C(C=S)C(=C)CS (ring opening)

Start (Å)
S -2.8 1.2 -1.9
C -2.0 0.3 -0.8
C -0.6 0.5 -0.3
C 0.2 -0.1 0.5
C 0.0 -1.4 1.3
S 1.1 -2.7 0.7
C 1.3 0.8 0.3
C 0.4 1.6 -0.7
H -2.5 -0.6 -0.4
H -1.0 -1.7 1.3
H 0.4 -1.2 2.3
H 0.6 -2.8 -0.6
H 2.2 0.4 -0.2
H 1.6 1.4 1.2
H 0.7 1.6 -1.7
H 0.1 2.6 -0.3

Saddle point (Å), 152 kJ/mol above the start
S -2.9 1.5 -1.3
C -2.0 0.5 -0.4
C -0.6 0.6 -0.3
C 0.2 -0.1 0.6
C 0.1 -1.5 1.1
S 1.2 -2.7 0.1
C 1.4 0.7 0.7
C 0.3 1.5 -1.0
H -2.5 -0.2 0.3
H -0.9 -1.9 1.0
H 0.5 -1.6 2.1
H 0.6 -2.4 -1.1
H 2.4 0.3 0.8
H 1.2 1.7 1.1
H 1.1 1.0 -1.6
H -0.0 2.5 -1.3

Product (Å), 0 kJ/mol from the start
S -2.9 1.1 -1.4
C -1.8 0.6 -0.3
C -0.3 0.7 -0.4
C 0.4 -0.0 0.7
C 0.1 -1.5 0.9
S 0.7 -2.5 -0.5
C 1.3 0.6 1.4
C 0.3 1.3 -1.4
H -2.2 0.2 0.6
H -0.9 -1.7 1.0
H 0.7 -1.9 1.7
H -0.1 -2.0 -1.4
H 1.9 0.1 2.2
H 1.5 1.7 1.3
H 1.4 1.3 -1.4
H -0.3 1.9 -2.1

Changing bonds at start, saddle and product (Å; atoms numbered as listed): C7–C8 1.56, 2.17, 3.06